Isomers, calculated energies in kJ/mol (electronic energies, gas phase; best shapes found; ±3 kJ/mol)

N=CSCOC(=O)C=N < N=C=C1OCSC(N)O1 < N[C@@H]1O[C@@]2(C=N2)OCS1
0, 145, 154

C[C@@H](Br)/C(=N\O)[C@@H](P)S < C[C@@H](Br)[C@]1(NO)P[C@H]1S < CC(Br)/C(NO)=C(/P)S < CC(Br)/C(=N\O)C1[PH3]S1
0, 39, 42, 130

C/N=C(\C)C(=O)CS < C/N=C(\C)C(=S)CO < C/N=C(\C)C(=S)OC < C/N=C(\C)C1(S)CO1
0, 41, 69, 118

C[C@@]1(Cl)C[C@H](Br)CN1 < C[C@H]1NC[C@@H](Br)[C@H]1Cl < C=C(Cl)CC(Br)CN
0, 33, 77